Calculated reaction path (gas phase, no zero-point energy; ±0.02 eV)

FCc1cc[nH]c1 → FCC1=CCN=C1 ([1,5] hydrogen shift)

13
reactant, positions in Å
F 2.46 0.68 1.00
C 1.90 0.11 -0.15
C 0.43 0.03 -0.04
C -0.33 -0.90 0.73
C -1.66 -0.58 0.56
N -1.73 0.50 -0.28
C -0.47 0.88 -0.65
H 2.20 0.73 -0.99
H 2.35 -0.88 -0.25
H 0.05 -1.69 1.34
H -2.55 -1.04 0.96
H -2.58 0.93 -0.59
H -0.31 1.71 -1.31

13
transition state, 2.17 eV above the reactant
F 2.37 0.44 1.11
C 1.86 0.19 -0.16
C 0.38 0.05 -0.11
C -0.35 -0.64 0.86
C -1.70 -0.50 0.51
N -1.81 0.27 -0.72
C -0.53 0.61 -1.00
H 2.15 1.02 -0.81
H 2.33 -0.73 -0.52
H 0.04 -1.16 1.71
H -2.56 -1.06 0.84
H -2.10 0.72 0.44
H -0.33 1.28 -1.82

13
product, 0.67 eV relative to the reactant
F 2.47 -0.17 1.00
C 1.87 0.18 -0.20
C 0.39 0.09 -0.09
C -0.35 -0.27 0.97
C -1.79 -0.20 0.55
N -1.79 0.23 -0.85
C -0.55 0.39 -1.17
H 2.19 1.20 -0.44
H 2.25 -0.49 -0.97
H 0.01 -0.55 1.94
H -2.30 -1.16 0.63
H -2.36 0.52 1.14
H -0.27 0.71 -2.17

Bond lengths, start to saddle to product (Å; atoms in order): N6–H12 1.00, 1.28, 2.09; C5–H12 2.11, 1.28, 1.09


NOC(N)C#CCO → N=O.NC=C=CCO

16
reactant, positions in Å
N -1.08 -1.15 -2.05
O -1.88 -0.33 -1.21
C -1.47 -0.37 0.16
N -2.37 0.40 0.96
C -0.09 0.14 0.30
C 1.05 0.54 0.34
C 2.43 0.99 0.45
O 3.36 -0.08 0.49
H -1.12 -2.09 -1.66
H -0.12 -0.83 -1.92
H -1.50 -1.41 0.50
H -2.34 1.37 0.68
H -3.32 0.06 0.81
H 2.70 1.59 -0.42
H 2.53 1.63 1.34
H 3.10 -0.68 1.19

16
transition state, 1.83 eV above the reactant
N -0.50 -0.69 -1.90
O -1.59 -0.66 -1.24
C -1.53 -0.18 0.85
N -2.60 0.67 0.97
C -0.24 0.22 0.73
C 0.79 0.31 -0.02
C 2.25 0.59 0.08
O 3.01 -0.61 0.07
H -0.09 -1.64 -1.81
H 0.35 0.00 -1.23
H -1.72 -1.19 1.19
H -2.50 1.53 0.45
H -3.49 0.24 0.81
H 2.58 1.16 -0.78
H 2.44 1.18 0.98
H 2.71 -1.15 0.81

16
product, 0.90 eV relative to the reactant
N -2.35 -1.32 -2.15
O -3.20 -1.36 -1.28
C -1.16 -0.11 0.72
N -2.08 0.94 0.81
C 0.00 -0.07 0.11
C 1.21 0.05 -0.37
C 2.37 0.61 0.42
O 3.47 -0.29 0.44
H -1.44 -1.05 -1.69
H 1.44 -0.26 -1.39
H -1.46 -1.01 1.24
H -1.86 1.72 0.20
H -3.03 0.65 0.67
H 2.75 1.51 -0.07
H 2.03 0.87 1.42
H 3.18 -1.10 0.86

Changing bonds at start, saddle and product (Å; atoms numbered as listed): N1–H10 1.02, 1.29, 4.01; O2–C3 1.44, 2.15, 3.11; C6–H10 2.89, 1.32, 1.09